Easiest reactions found, calculated (gas phase, electronic energies; reactants and products apart)

{"reactant": "CBC.ClCc1ccco1", "reactions_ev": [{"product": "CB(C)[C@@H]1C=CO[C@H]1CCl", "barrier": 0.56, "reaction_energy": -0.73, "error": 0.03, "type": "addition"}, {"product": "CB(C)C1C=C(CCl)OC1", "barrier": 0.58, "reaction_energy": -0.67, "error": 0.03, "type": "addition"}, {"product": "CB(C)c1ccoc1CCl.[H][H]", "barrier": 1.04, "reaction_energy": -0.22, "error": 0.03}, {"product": "CB(C)[C@@H]1C=C[C@@H](CCl)O1", "barrier": 1.25, "reaction_energy": -0.56, "error": 0.03, "type": "addition"}, {"product": "CBC[C@@H]1C=C[C@@H](CCl)O1", "barrier": 2.19, "reaction_energy": -0.18, "error": 0.03, "type": "addition"}]}

---

{"reactant": "CBC.c1coc(-c2cccs2)c1", "reactions_ev": [{"product": "CB(C)C1(c2cccs2)C=CCO1", "barrier": 1.38, "reaction_energy": -0.36, "error": 0.04, "type": "addition"}, {"product": "CB(C)C1C=CS/C1=C1/CC=CO1", "barrier": 1.4, "reaction_energy": 0.08, "error": 0.04, "type": "addition"}]}

---

{"reactant": "CCO.N#CCc1ccco1", "reactions_ev": [{"product": "CCOC(=N)Cc1ccco1", "barrier": 2.26, "reaction_energy": -0.64, "error": 0.03, "type": "addition"}, {"product": "C[C@@H](O)[C@H]1CC=C(CC#N)O1", "barrier": 4.35, "reaction_energy": -0.56, "error": 0.04, "type": "addition"}]}

---

{"reactant": "C=[O+][O-].CC(=O)Cc1ccco1", "reactions_ev": [{"product": "CC(=O)CC1=C[C@@H]2COO[C@@H]2O1", "barrier": 0.07, "reaction_energy": -2.5, "error": 0.02, "type": "[3+2] cycloaddition"}, {"product": "CC(=O)Cc1ccc(COO)o1", "barrier": 0.29, "reaction_energy": -2.34, "error": 0.02, "type": "addition"}, {"product": "C=C(Cc1ccco1)OCOO", "barrier": 0.29, "reaction_energy": -1.58, "error": 0.02, "type": "addition"}, {"product": "C/C(Cc1ccco1)=[O+]/[O-].C=O", "barrier": 0.84, "reaction_energy": -0.07, "error": 0.02, "type": "substitution at oxygen"}]}

---

{"reactant": "C=[O+][O-].c1ccoc1", "reactions_ev": [{"product": "C1=C[C@@H]2OOC[C@@H]2O1", "barrier": 0.05, "reaction_energy": -2.23, "error": 0.01, "type": "[3+2] cycloaddition"}, {"product": "C1=C[C@@H]2COO[C@@H]2O1", "barrier": 0.11, "reaction_energy": -2.4, "error": 0.01, "type": "[3+2] cycloaddition"}, {"product": "OOCc1ccoc1", "barrier": 0.48, "reaction_energy": -2.3, "error": 0.01, "type": "addition"}, {"product": "C1=C[C@@H]2O[C@@H]2O1.C=O", "barrier": 0.59, "reaction_energy": -2.81, "error": 0.02}]}

---

{"reactant": "C=[O+][O-].c1coc(-c2cccs2)c1", "reactions_ev": [{"product": "C1=C(c2cccs2)O[C@@H]2COO[C@H]12", "barrier": 0.01, "reaction_energy": -2.27, "error": 0.04, "type": "[3+2] cycloaddition"}, {"product": "C1=C[C@@H]2OOC[C@]2(c2cccs2)O1", "barrier": 0.1, "reaction_energy": -2.1, "error": 0.04, "type": "[3+2] cycloaddition"}, {"product": "C1=C[C@@H]2OOC[C@]2(c2ccco2)S1", "barrier": 0.17, "reaction_energy": -1.87, "error": 0.04, "type": "[3+2] cycloaddition"}, {"product": "OOCc1coc(-c2cccs2)c1", "barrier": 0.48, "reaction_energy": -2.29, "error": 0.04, "type": "addition"}, {"product": "C=O.O=S1C=CC=C1c1ccco1", "barrier": 0.49, "reaction_energy": -2.4, "error": 0.04, "type": "substitution at oxygen"}, {"product": "C1=C[C@@H]2O[C@]2(c2ccco2)S1.C=O", "barrier": 0.58, "reaction_energy": -2.43, "error": 0.04}, {"product": "C1=C[C@@H]2O[C@]2(c2cccs2)O1.C=O", "barrier": 1.07, "reaction_energy": -2.76, "error": 0.1}]}

---

{"reactant": "C=[O+][O-].COc1ccc(-c2ccco2)cc1", "reactions_ev": [{"product": "COc1ccc(C2=C[C@@H]3COO[C@@H]3O2)cc1", "barrier": 0.09, "reaction_energy": -2.44, "error": 0.03, "type": "[3+2] cycloaddition"}, {"product": "COC1=C[C@@H]2OOC[C@]2(c2ccco2)C=C1", "barrier": 0.3, "reaction_energy": -1.38, "error": 0.03, "type": "cycloaddition"}, {"product": "COC1=CC=C(c2ccco2)[C@@H]2OOC[C@H]12", "barrier": 0.38, "reaction_energy": -1.59, "error": 0.03, "type": "[3+2] cycloaddition"}, {"product": "C=O.COc1ccc(-c2ccc[o+]2[O-])cc1", "barrier": 1.19, "reaction_energy": 1.11, "error": 0.03, "type": "substitution at oxygen"}]}

---

{"reactant": "Brc1ccco1.O=CO", "reactions_ev": [{"product": "O=COC1(Br)C=CCO1", "barrier": 1.4, "reaction_energy": -0.06, "error": 0.03, "type": "addition"}, {"product": "O[C@@H]1O[C@@H]2C=C[C@@]1(Br)O2", "barrier": 1.58, "reaction_energy": 0.7, "error": 0.03, "type": "[4+2] cycloaddition"}, {"product": "O=COC1C=C(Br)OC1", "barrier": 1.63, "reaction_energy": 0.01, "error": 0.03, "type": "addition"}, {"product": "O=COC1CC=C(Br)O1", "barrier": 1.69, "reaction_energy": -0.1, "error": 0.03, "type": "addition"}, {"product": "O=C(O)[C@@H]1C=C[C@@H](Br)O1", "barrier": 2.15, "reaction_energy": -0.57, "error": 0.03, "type": "addition"}, {"product": "O=COC1(Br)CC=CO1", "barrier": 2.34, "reaction_energy": -0.08, "error": 0.03, "type": "addition"}, {"product": "OC(O)c1ccc(Br)o1", "barrier": 3.15, "reaction_energy": -0.03, "error": 0.03, "type": "addition"}]}